Computed reactions and their energies (gas phase, no zero-point energy; reactants and products apart; closed-shell steps only)

Reactions of C=C/C(=C\CC)C(CS)OC
* C=C[C@]1(CCC)SC[C@H]1OC, ΔE -2 ± 3 kJ/mol

---

Reactions of COC(O)OC#CC=S
* COC=O.O=C=CC=S, ΔE -149 ± 3 kJ/mol
* CO.O=COC#CC=S, ΔE 46 ± 3 kJ/mol  (loss of methanol)

---

Reactions of C=CC1(F)CC1=C=O
* O=C=C1CC=C(F)C1, ΔE -131 ± 2 kJ/mol  ([1,3] shift of a group)
* C=C1C(=O)CC=C1F, ΔE -180 ± 2 kJ/mol  ([3,3] sigmatropic shift)
* O=C1C[C@H]2[C@@]3(F)C[C@@]123, ΔE 64 ± 2 kJ/mol
* C/C=C(/F)C=C=C=O, ΔE -32 ± 2 kJ/mol
* C=C=C(F)CC#CO, ΔE 127 ± 2 kJ/mol
* C=CC(=C=C=O)CF, ΔE -22 ± 2 kJ/mol

---

Reactions of CBN.F[C@H]1C[C@@H]2O[C@H]12
* C[BH-]1[NH2+]C2CC(F)C2O1, ΔE -169 ± 3 kJ/mol
* CB(N)O[C@H]1CC[C@@H]1F, ΔE -328 ± 3 kJ/mol
* CB(N)O[C@@H]1C[C@@H](F)C1, ΔE -316 ± 3 kJ/mol
* CBN[C@H]1[C@@H](O)C[C@@H]1F, ΔE -153 ± 3 kJ/mol

---

Reactions of C=CCC#CSC(=C)CC
* C=CC=C=[C-]/[S+]=C(\C)CC, ΔE 116 ± 9 kJ/mol  ([1,6] hydrogen shift)
* C=CCC(=C=S)C(=C)CC, ΔE -69 ± 3 kJ/mol  ([1,3] shift of a group)
* C=C=CC.C=CCC=C=S, ΔE 102 ± 3 kJ/mol
* C=C(CC)SC1=CC=CC1, ΔE -150 ± 3 kJ/mol
* C#C.C=C=CSC(=C)CC, ΔE 166 ± 3 kJ/mol  (loss of acetylene)
* C=C=CC.C=CCC#CS, ΔE 152 ± 3 kJ/mol

---

Reactions of CON[SiH2]C
* CO[SiH](C)N, ΔE -345 ± 1 kJ/mol
* CN[SiH2]OC, ΔE -254 ± 1 kJ/mol
* CO.C[SiH]=N, ΔE -17 ± 1 kJ/mol  (loss of methanol)
* CO/N=[SiH]/C.[H][H], ΔE 224 ± 1 kJ/mol  (loss of hydrogen)
* C=[SiH]NOC.[H][H], ΔE 244 ± 2 kJ/mol  (loss of hydrogen)